Easiest reactions found, calculated (gas phase, no zero-point energy; products apart; ±0.014 eV)

reaction, barrier, reaction energy (eV)
C=C/C=C(/C)COC>>C/C=C\C(C)=C\OC  1.55  -0.09
C=C/C=C(/C)COC>>COCC1(C)C=CC1  1.96  0.43
C=C/C=C(/C)COC>>C=CCC(=C)C.C=O  2.24  0.53
C=C/C=C(/C)COC>>C=C(C)/C=C\COC  2.45  0.11
C=C/C=C(/C)COC>>CO[C@H]1CC=C[C@H]1C  2.99  -0.63
C=C/C=C(/C)COC>>C=C(/C=C/C)COC  3.73  -0.05
C=C/C=C(/C)COC>>COC1=C(C)C=CC1.[H][H]  4.37  0.61
CCC=C=C=CO>>CCCC#CC=O  2.10  -0.62
CCC=C=C=CO>>C#C/C=C/O.C=C  2.27  0.79